Isomers by computed energy, kJ/mol (gas phase, electronic energies; best shapes found; from a machine-learned potential)

O=C1C=CCC1(O)O < O=C1CC=CC1(O)O < O=C1CC[C@@H]2O[C@]12O < OC1=CC=CC1(O)O
0, 26 ± 1, 69 ± 1, 82 ± 1

---

C=C(C)C1(SC(=O)NO)CN1 < C/C(CN(O)C(O)=S)=C1\CN1 < C=C(C)C1(S/C(O)=N\O)CN1
0, 40 ± 3, 42 ± 3